Computed reactions, easiest found (gas phase, no zero-point energy; products apart)

# CC(O)(C=O)OO
1. CC(=O)O.O.[C-]#[O+]; Ea = 153 ± 8 kJ/mol   ΔE -296 ± 1 kJ/mol
2. CC(=O)O.O=CO; Ea = 174 ± 8 kJ/mol   ΔE -333 ± 1 kJ/mol
3. C[C@]1(O)OO[C@@H]1O; Ea = 207 ± 1 kJ/mol   ΔE 32 ± 1 kJ/mol
4. CC(=O)C=O.OO; Ea = 209 ± 1 kJ/mol   ΔE 76 ± 1 kJ/mol
5. C[C@]1(OO)O[C@@H]1O; Ea = 212 ± 1 kJ/mol   ΔE 81 ± 1 kJ/mol